Lowest calculated barriers found (electronic energies, gas phase; products apart, ions in contact; closed-shell steps only)

{"reactant": "N/C=N/OC(O)=S", "reactions_kcal_mol": [{"product": "N/C=[NH+]/[O-].O=C=S", "barrier": 14.6, "reaction_energy": 10.6, "error": 0.5}, {"product": "N/C=N/OC(=O)S", "barrier": 28.8, "reaction_energy": -5.2, "error": 0.5, "type": "[1,3] hydrogen shift"}, {"product": "N#CN.O=C(O)S", "barrier": 29.7, "reaction_energy": -31.5, "error": 0.6}, {"product": "N=CNOC(O)=S", "barrier": 53.8, "reaction_energy": 10.0, "error": 0.5, "type": "[1,3] hydrogen shift"}]}

{"reactant": "C/N=N\\C[C@@H]1OC2=C[C@@H]1O2", "reactions_kcal_mol": [{"product": "C/N=N\\CC1C=CC(=O)O1", "barrier": 2.5, "reaction_energy": -138.6, "error": 2.2, "type": "ring opening"}, {"product": "C#COC(C=O)C/N=N\\C", "barrier": 9.9, "reaction_energy": -69.8, "error": 2.2}]}

{"reactant": "C=C(C)C(N)CC(C)(C)C", "reactions_kcal_mol": [{"product": "C=C(C)/C=C/C(C)(C)C.N", "barrier": 73.6, "reaction_energy": 8.9, "error": 0.7, "type": "loss of ammonia"}, {"product": "CC(C)(C)CC1NC1(C)C", "barrier": 74.8, "reaction_energy": 5.8, "error": 0.7}, {"product": "C[C@@H]1C[C@H](C(C)(C)C)[C@@H]1N", "barrier": 81.5, "reaction_energy": 4.9, "error": 2.1}, {"product": "C[C@@H]1CCC(C)(C)C[C@H]1N", "barrier": 107.5, "reaction_energy": -21.7, "error": 0.8}]}

{"reactant": "CC/C=C/C1(Cl)CCN=N1", "reactions_kcal_mol": [{"product": "CC/C=C/C1=NN=CC1.Cl", "barrier": 38.2, "reaction_energy": 3.9, "error": 0.7, "type": "loss of hydrogen chloride"}, {"product": "CCC[C@@H]1N2N=CC[C@@]12Cl", "barrier": 61.5, "reaction_energy": 9.5, "error": 0.7}]}

{"reactant": "CCOCC(N)(N)C[SiH3]", "reactions_kcal_mol": [{"product": "CCOCC(=N)C[SiH3].N", "barrier": 58.6, "reaction_energy": 12.4, "error": 0.6, "type": "loss of ammonia"}, {"product": "C=C.NC(N)(CO)C[SiH3]", "barrier": 73.3, "reaction_energy": 19.1, "error": 0.6, "type": "loss of ethylene"}, {"product": "CCO[CH-]C(N)([NH3+])C[SiH3]", "barrier": 73.4, "reaction_energy": 67.8, "error": 0.6, "type": "[1,3] hydrogen shift"}, {"product": "CCOCC(=N)N.C[SiH3]", "barrier": 74.4, "reaction_energy": 8.6, "error": 0.6}, {"product": "CC.NC1(N)CO[SiH2]C1", "barrier": 75.2, "reaction_energy": -28.8, "error": 0.7, "type": "loss of ethane"}]}

{"reactant": "CCC/N=C(/O)S", "reactions_kcal_mol": [{"product": "CCCNC(=O)S", "barrier": 34.9, "reaction_energy": -15.1, "error": 0.5, "type": "[1,3] hydrogen shift"}]}

{"reactant": "C/C=C/N=C(\\O)C(C)=S", "reactions_kcal_mol": [{"product": "CC/C=N\\C(=O)C(C)=S", "barrier": 28.0, "reaction_energy": -5.7, "error": 0.6, "type": "[1,5] hydrogen shift"}]}

{"reactant": "C=C[C@@]1(C)N[C@H](C)N1CCl", "reactions_kcal_mol": [{"product": "C=NC(C)N/C(C)=C\\CCl", "barrier": 41.0, "reaction_energy": -8.7, "error": 0.7}, {"product": "C=CC(C)(N=C)/[NH+]=C/C.[Cl-]", "barrier": 53.1, "reaction_energy": 1.0, "error": 0.7, "type": "loss of chloride"}, {"product": "C/C=N\\CCl.C=CC(C)=N", "barrier": 53.1, "reaction_energy": 7.9, "error": 2.1, "type": "retro-[2+2] cycloaddition"}]}